Computed reactions, easiest found (gas phase, no zero-point energy; reactants and products apart; closed-shell steps only; machine-learned potential)

Reactions of [N-]=[N+]=NCCC(=O)O.[SiH4]
→ N=NN([SiH3])CCC(=O)O: ΔE -32.6 ± 0.6 kcal/mol, barrier 24.3 ± 0.7 kcal/mol
→ [N-]=[N+]=NCCC(O)O[SiH3]: ΔE -23.6 ± 0.6 kcal/mol, barrier 38.5 ± 0.7 kcal/mol

* * *

Reactions of C=CC(=C)OC.CSCS
→ CO/C(C)=C/CSCSC: ΔE -20.3 ± 0.7 kcal/mol, barrier 30.6 ± 0.7 kcal/mol
→ C=CC(C)(OC)SCSC: ΔE -16.0 ± 0.7 kcal/mol, barrier 36.0 ± 0.7 kcal/mol
→ C/C=C(\CSCSC)OC: ΔE -21.3 ± 0.7 kcal/mol, barrier 36.5 ± 0.7 kcal/mol
→ C=CC(C)(CSCS)OC: ΔE -15.2 ± 0.7 kcal/mol, barrier 54.4 ± 2.1 kcal/mol

* * *

Reactions of CNC.CP(C)CS
→ C.CN(C)P(C)CS: ΔE -8.2 ± 0.6 kcal/mol, barrier 64.5 ± 0.6 kcal/mol

* * *

Reactions of C1NOC2ON12.CNC(=S)N=O
→ CN[C@]1(N=O)SO[C@H]2ONCN21: ΔE -37.7 ± 0.9 kcal/mol, barrier 37.4 ± 2.2 kcal/mol

* * *

Reactions of CCCN=[N+]=[N-]
→ CCC=N.N#N: ΔE -51.8 ± 0.4 kcal/mol, barrier 41.5 ± 2.0 kcal/mol
→ C=CC.[N-]=[N+]=N: ΔE +18.6 ± 0.4 kcal/mol, barrier 45.3 ± 0.4 kcal/mol
→ CC/C=N\N=N: ΔE +12.6 ± 0.4 kcal/mol, barrier 61.9 ± 0.4 kcal/mol
→ C=N/N=N\CC: ΔE +19.8 ± 0.4 kcal/mol, barrier 77.4 ± 0.4 kcal/mol

* * *

Reactions of C=C/C=C/OC.SCCCl
→ C/C=C\[C@H](OC)[C@H](S)CCl: ΔE -17.0 ± 0.7 kcal/mol, barrier 51.0 ± 0.7 kcal/mol